Calculated reactions, lowest barriers found (electronic energies, gas phase; products apart; from a machine-learned potential, ±0.4 kcal/mol)

Reactant: CC#CC#COC1CCO1
Product: C1=COC1.CC#CC=C=O
Barrier: 33.9 kcal/mol
Reaction energy: 2.0 kcal/mol

Reactant: CC#CC#COC1CCO1
Product: CC#CC(=C=O)C1CCO1
Barrier: 44.4 kcal/mol
Reaction energy: -29.8 kcal/mol

Reactant: CC#CC#COC1CCO1
Product: C=C.CC#CC#COC=O
Barrier: 65.5 kcal/mol
Reaction energy: 0.9 kcal/mol

Reactant: CC#CC#COC1CCO1
Product: C=C=C=C=COC1CCO1
Barrier: 77.7 kcal/mol
Reaction energy: 3.3 kcal/mol

Reactant: CC#CC#COC1CCO1
Product: CC#CC#CO/C=C\CO
Barrier: 94.7 kcal/mol
Reaction energy: -0.1 kcal/mol